Calculated relative energies of isomers, eV (gas phase, electronic energies; best shapes found; from a machine-learned potential)

C=C1C(=O)CCC1(C)C  0.00
C=C1C(O)=CCC1(C)C  0.37 ± 0.02
C=CC(=O)CCC(=C)C  0.86 ± 0.02
CC1(C)[C@@H]2CC(=O)[C@@]21C  1.11 ± 0.02
C=CC(C)(C)C(=C)C=O  1.15 ± 0.02
C=C=C(O)CCC(=C)C  1.97 ± 0.02
CC1(C)CCC2=C1CO2  2.06 ± 0.02

CO[C@@]1(F)CC(=O)[C@H](C)O1  0.00
CO/C(F)=C/C(=O)C(C)O  0.88 ± 0.03
CO[C@@H](F)[C@H]1O[C@@H](C)C1=O  1.37 ± 0.03
CO/C(F)=C/[C@@]1(O)O[C@@H]1C  1.83 ± 0.03
COC(F)=C=C(O)C(C)O  2.06 ± 0.03

O=C1C=C(Br)[SiH]2NCCN12  0.00
O=C(C#CBr)N1CCN[SiH2]1  1.97 ± 0.03
O/C(C#CBr)=N\CC[NH+]=[SiH-]  4.40 ± 0.03

COCC1OO1  0.00
OOC1COC1  0.07 ± 0.01
COC/C=[O+]/[O-]  1.17 ± 0.01

C=C/C(N)=C/C  0.00
CC1CC=C1N  0.37 ± 0.02
C=[C-]/C([NH3+])=C/C  3.37 ± 0.02

O=C[C@@]12C=CC([N+](=O)[O-])=C[C@@H]1O2  0.00
O=[N+]([O-])c1ccc(C2OO2)cc1  1.08 ± 0.04
O=NOc1ccc(/C=[O+]\[O-])cc1  1.99 ± 0.04
O=[N+]([O-])c1ccc(/C=[O+]\[O-])cc1  2.02 ± 0.04
O=[N+]([O-])C1=CC2OOC=C2C=C1  2.03 ± 0.04

C[C@@]1(S)CCC(=S)[C@@]1(O)F  0.00
C[C@@]1(S)CC=C(S)[C@@]1(O)F  0.10 ± 0.03
C[C@]12CC[C@](S)(S1)[C@@]2(O)F  0.27 ± 0.03
CC(S)(C/C=C/S)C(=O)F  0.29 ± 0.03
C/C=C(/S)C(O)(F)C(C)=S  0.90 ± 0.03

O=CC1C=CCC1  0.00
O/C=C1\C=CCC1  0.20 ± 0.01
C=C/C=C(\C)C=O  0.43 ± 0.01
O[C@@H]1[C@@H]2C=CC[C@H]12  0.72 ± 0.01
C=CCCC=C=O  0.77 ± 0.01

OCCC1=CCCC1  0.00
C1C[C@@H]2CCO[C@H]2C1  0.12 ± 0.01
C1CCC2(C1)CCO2  0.38 ± 0.01

CN/C(O)=C(/O)S  0.00
C/[NH+]=C(\O)C(O)[S-]  0.37 ± 0.02
C[NH2+]/C([O-])=C(/O)S  0.70 ± 0.02